Loss of propene: 6 computed examples (gas phase, no zero-point energy; products apart; closed-shell steps only; machine-learned potential, ±0.6 kcal/mol)

(barrier, reaction energy; kcal/mol)
- CCCO/C=C(\C)N → C=CC.CC(N)C=O: 47.8, 8.6
- C=C(OC(C)C)C(N)=O → C=CC.CC(=O)C(N)=O: 45.9, 8.6
- C=CCC(=C)C(C)[SiH3] → C#CC(C)[SiH3].C=CC: 72.2, 35.6
- C#CC(C)(CC)CCC → C=C=C(C)CC.C=CC: 57.2, 21.4
- C=C(CC(C)C)OC=O → C=C(C)OC=O.C=CC: 60.8, 24.3
- C/C=C\C(=O)NCOC → C=CC.COCN=C=O: 79.7, 20.9